Isomers by computed energy, kcal/mol (electronic energies, gas phase; best shapes found; ±0.6 kcal/mol)

CC(=O)NOCO  0
CC(=O)OCON  1
CC1(O)NOCO1  7

COC1(C)CC=CS1  0
CO/C(C)=C\C=C/S  16
CO/C(C)=C/CC=S  17
C=C(CCC=S)OC  17
COC(C)/C=C\C=S  19
CO[C@]1(C)C[C@H]1C=S  25